Computed activation energies (gas phase, electronic energies; relative to separate molecules; closed-shell steps only; from a machine-learned potential)

reactant: CC1C(CN)=CC1(C)C
product: C/C=C(/C=C(C)C)CN
barrier: 36.2 ± 0.6 kcal/mol

reactant: CC1C(CN)=CC1(C)C
product: C=N.CC1C=CC1(C)C
barrier: 107.8 ± 0.6 kcal/mol

reactant: CC1(N2OO2)CO1
product: CC1([N+](=O)[O-])CO1
barrier: 18.8 ± 2.5 kcal/mol

reactant: CC1(N2OO2)CO1
product: CC12OCN1OO2
barrier: 64.9 ± 0.5 kcal/mol

reactant: CC1(N2OO2)CO1
product: C=C(CO)N1OO1
barrier: 66.9 ± 0.5 kcal/mol

reactant: NC(O)(S)CCNS
product: NC(=O)CCNS.S
barrier: 26.6 ± 0.6 kcal/mol

reactant: NC(O)(S)CCNS
product: N=C(O)CCNS.S
barrier: 33.6 ± 0.6 kcal/mol

reactant: NC(O)(S)CCNS
product: NC(=S)CCNS.O
barrier: 34.9 ± 0.6 kcal/mol

reactant: NC(O)(S)CCNS
product: N.O=C(S)CCNS
barrier: 35.7 ± 0.6 kcal/mol

reactant: NC(O)(S)CCNS
product: N=C(S)CCNS.O
barrier: 52.2 ± 0.6 kcal/mol

reactant: CC=C1CNC1.FC/C=N\C=S
product: CCC1(C(CF)N=C=S)CNC1
barrier: 25.3 ± 0.8 kcal/mol

reactant: CC=C1CNC1.FC/C=N\C=S
product: C=CC1(C(S)/N=C\CF)CNC1
barrier: 28.6 ± 0.8 kcal/mol

reactant: ON1CCN2CCCC12
product: [O-][NH+]1CCN2CCCC21
barrier: 46.0 ± 0.7 kcal/mol

reactant: ON1CCN2CCCC12
product: C1CC2=NCCN2C1.O
barrier: 59.8 ± 0.6 kcal/mol

reactant: ON1CCN2CCCC12
product: OC12CCCN1CCN2
barrier: 60.9 ± 0.7 kcal/mol

reactant: ON1CCN2CCCC12
product: C1=NC2CCCN2C1.O
barrier: 63.8 ± 0.6 kcal/mol

reactant: ON1CCN2CCCC12
product: C=CN1CCCC1NO
barrier: 78.6 ± 2.1 kcal/mol

reactant: ON1CCN2CCCC12
product: O=NCCN1CCCC1
barrier: 94.9 ± 0.7 kcal/mol

reactant: C=C(C)C(O)C1=NC1
product: C=C(C)C=O.[C]1CN1
barrier: 54.5 ± 0.6 kcal/mol

reactant: C=C(C)C(O)C1=NC1
product: C/C(=C\O)CC1=NC1
barrier: 62.0 ± 0.6 kcal/mol

reactant: C=C(C)C(O)C1=NC1
product: CC1(C)[C@H](O)[C@@]12C=N2
barrier: 69.2 ± 0.6 kcal/mol

reactant: C=C(C)C(O)C1=NC1
product: C=C(C)C1(O)CC1=N
barrier: 72.7 ± 2.1 kcal/mol